Calculated relative energies of isomers, kcal/mol (gas phase, no zero-point energy; best shapes found; machine-learned potential, ±0.7 kcal/mol)

isomer,energy
CC([SiH3])(S)C=O,0.0
C[C@]1([SiH3])S[C@@H]1O,5.4
C/C([SiH3])=[S+]/[CH-]O,43.2

isomer,energy
C/C(F)=C/P/C(C)=C\C=C/Br,0.0
C/C(F)=C/P1[C@@H]2C[C@@H](Br)[C@@]21C,3.7
CC1=C[C@H]([C@@](C)(F)C=P)[C@H]1Br,7.9
C/C(F)=C/P[C@]1(C)C=C[C@H]1Br,9.2

isomer,energy
N#C/C(Cl)=C1\CSC(=O)C1O,0.0
N#CC#CCSC(=O)C(O)Cl,27.0
N#CC#CCSC(O)(Cl)C=O,38.2
N#CC#CCS/C(O)=C(\O)Cl,44.0
C=C=C(C#N)OC(=S)C(O)Cl,45.6
[C-]#[N+]C#CCSC(=O)C(O)Cl,55.3
N#CC1=C(OC(=S)C(O)Cl)C1,62.8

isomer,energy
C=C1CCC2COCCN12,0.0
CC1CC=C2COCCN21,1.6
C=C(C)N(CC)C(=C)C=O,18.0
C=C(C)N1CCOCC1=C,19.1
C=C(C)N(CC=O)C(=C)C,20.7
C#CCOCCN=C(C)C,46.9

isomer,energy
CC(C=S)CO,0.0
C/C(=C\S)CO,0.1
C/C(=C/S)CO,0.9

isomer,energy
CC1OCC(=N)N1C=O,0.0
CC(NC=O)OCC#N,4.2
COC(C)N(C#N)C=O,14.1
CC(/N=C/O)OCC#N,16.7
C=CN(C=O)C(=N)CO,17.7
C=COCC(=N)/N=C/O,28.5
CC(/N=C\O)OC=C=N,45.5